Lowest calculated barriers found (gas phase, electronic energies; products apart, ions in contact)

{"reactant": "CN(C(=O)F)C1(N)C=N1", "reactions_ev": [{"product": "[CH]/N=C(\\N)N(C)C(=O)F", "reaction_energy": 0.67, "barrier": 1.3, "error": 0.03, "type": "ring opening"}, {"product": "C/N=C(\\F)OC1N=C1N", "reaction_energy": 0.58, "barrier": 1.49, "error": 0.03, "type": "[3,3] sigmatropic shift"}, {"product": "CN=C=O.NC1=NC1F", "reaction_energy": 0.54, "barrier": 2.24, "error": 0.03}, {"product": "C/N=C(/O)F.NC1=C=N1", "reaction_energy": 2.31, "barrier": 2.51, "error": 0.03}, {"product": "CN1[C@](O)(F)N[C@@]12C=N2", "reaction_energy": 1.2, "barrier": 3.2, "error": 0.03}]}


{"reactant": "CSNC(O)O", "reactions_ev": [{"product": "CSNC=O.O", "reaction_energy": -0.08, "barrier": 1.73, "error": 0.02, "type": "loss of water"}, {"product": "CSN.O=CO", "reaction_energy": 0.06, "barrier": 1.77, "error": 0.02, "type": "loss of formic acid"}, {"product": "CS/N=C\\O.O", "reaction_energy": 0.34, "barrier": 2.21, "error": 0.02, "type": "loss of water"}, {"product": "CS/N=C/O.O", "reaction_energy": 0.37, "barrier": 2.34, "error": 0.02, "type": "loss of water"}, {"product": "CSNC(=O)O.[H][H]", "reaction_energy": 0.11, "barrier": 3.28, "error": 0.02, "type": "loss of hydrogen"}, {"product": "CSO.N=CO", "reaction_energy": 0.76, "barrier": 3.38, "error": 0.02}]}


{"reactant": "CCP/C(C(C)=N)=C(\\C)F", "reactions_ev": [{"product": "CC/P=C1\\[C@](C)(N)[C@@]1(C)F", "reaction_energy": 1.07, "barrier": 2.09, "error": 0.03}, {"product": "CCP1[C@H](C(C)=N)[C@]1(C)F", "reaction_energy": 0.12, "barrier": 2.37, "error": 0.03}, {"product": "C=C.CC(=N)C(=P)C(C)F", "reaction_energy": 1.26, "barrier": 2.4, "error": 0.03, "type": "loss of ethylene"}, {"product": "C=C(F)C(=P)C(C)=N.CC", "reaction_energy": 1.18, "barrier": 3.36, "error": 0.03, "type": "loss of ethane"}, {"product": "CCP[C@]1([C@H](C)F)CC1=N", "reaction_energy": 0.99, "barrier": 3.42, "error": 0.09}]}


{"reactant": "CCC[C@](N)([SiH3])C[C@](C)(N)Cl", "reactions_ev": [{"product": "CCCC(N)([SiH3])CC(C)=[NH2+].[Cl-]", "reaction_energy": 0.21, "barrier": 0.89, "error": 0.03, "type": "dissociation"}, {"product": "CCCC(N)([SiH3])/C=C(\\C)Cl.N", "reaction_energy": 0.88, "barrier": 3.38, "error": 0.03, "type": "loss of ammonia"}]}